Calculated reactions (gas phase, no zero-point energy; relative to separate molecules; closed-shell steps only)

CC(C#N)[O:1][NH2:2].C[C:3]1(S)C[CH2:4]1 → C[C@H](C#N)[O:1][CH2:4]C[C@:3](C)(S)[NH2:2] (two become one): broken O1–N2, C3–C4; formed O1–C4, N2–C3; Ea = 3.63 ± 0.09 eV   energy change -2.60 ± 0.03 eV